[R]CC(=O)C=CO ([1,3] hydrogen shift): calculated barriers against R (electronic energies, gas phase; closed-shell steps only; lowest routes found)

R = isopropyl: CC(C)CC(=O)/C=C/O → CC(C)CC(=O)CC=O

barrier, kJ/mol
COC(=O)CC(=O)/C=C/O → COC(=O)CC(=O)CC=O: 206 ± 2
CC#CCC(=O)/C=C/O → CC#CCC(=O)CC=O: 243 ± 2
CC(=O)OCC(=O)/C=C/O → CC(=O)OCC(=O)CC=O: 244 ± 2
O=C(/C=C/O)C[SiH3] → O=CCC(=O)C[SiH3]: 245 ± 2
CP(C)CC(=O)/C=C/O → CP(C)CC(=O)CC=O: 245 ± 3
CC(C)CC(=O)/C=C/O → CC(C)CC(=O)CC=O: 245 ± 2
O=C(/C=C/O)CS → O=CCC(=O)CS: 246 ± 2
CC(=O)CCC(=O)/C=C/O → CC(=O)CCC(=O)CC=O: 251 ± 2
NC(=O)CC(=O)/C=C/O → NC(=O)CC(=O)CC=O: 252 ± 3
N#Cc1ccc(CC(=O)/C=C/O)cc1 → N#Cc1ccc(CC(=O)CC=O)cc1: 255 ± 4
O=C(/C=C/O)CCO → O=CCC(=O)CCO: 255 ± 1
O=C(/C=C/O)CCCO → O=CCC(=O)CCCO: 267 ± 2